Addition, calculated barrier and reaction energy (gas phase, no zero-point energy; relative to separate molecules; closed-shell steps only; ±3 kJ/mol)

barrier, reaction energy in kJ/mol
- C=CN(C)C.O=C(Cl)CBr → C[N+](C)=CCC([O-])(Cl)CBr: 73, 33
- NO.O=C(Cl)CC1CC1 → ONC(O)(Cl)CC1CC1: 122, -40
- C=CC=C.O=C(Cl)CF → C=CC(C)O/C(Cl)=C\F: 169, 29
- CC(=O)Cl.c1c[nH]cn1 → C[C@](O)(Cl)[C@H]1C=NC=N1: 196, 37
- C=CCCC(=O)Cl.P → O=C(Cl)CCCCP: 200, -106
- CO.O=C(Cl)CCF → OCC(O)(Cl)CCF: 345, -57